Isomers, calculated energies in kcal/mol (gas phase, electronic energies; best shapes found)

isomer,energy
[C-]#[N+]C/C=N/C(=N)OBr,0.0
N=C(/N=C1\C=NC1)OBr,4.4 ± 0.6
C=NC=C=NC(=N)OBr,11.9 ± 0.6
BrOC1=N[C@]23CN2[C@H]3N1,19.3 ± 0.6
N/C(=N\C12[C]N1C2)OBr,47.4 ± 0.6

isomer,energy
CCCC(=S)C(O)Br,0.0
CC/C=C(\S)C(O)Br,2.6 ± 0.6
CCC/C(S)=C(\O)Br,6.8 ± 0.6

isomer,energy
CC1(N)CCOC1(N)N,0.0
CC(N)(CCO)C(=N)N,1.4 ± 0.6
C=CC(C)(N)C(N)(N)O,7.9 ± 0.6
CCOC(N)(N)C(C)=N,13.0 ± 0.6

isomer,energy
C=Cc1ccco1,0.0
O=C1[C@@H]2C=CC[C@H]12,25.2 ± 0.3
[C]1O[C@H]2C[C@H]3[C@@H]1[C@H]32,73.8 ± 0.3
C1=CC2CC=C1O2,75.3 ± 0.3

isomer,energy
C=C(CN)C(=O)C(C)=S,0.0
CC(=S)C(=O)C1(C)CN1,7.6 ± 0.6
C=C1CN[SH+]C(C)=C1[O-],35.3 ± 0.7

isomer,energy
C/N=C/NC(=O)Cl,0.0
OC1(Cl)CN=CN1,6.0 ± 0.5
OC1(Cl)C=NCN1,12.9 ± 0.5
C=NC(N)C(=O)Cl,17.5 ± 0.5
C=NC(Cl)C(=N)O,19.6 ± 0.5
C=N[C@H]1N[C@]1(O)Cl,44.3 ± 0.5

isomer,energy
FCP(Cl)Cl,0.0
FC(Cl)PCl,20.6 ± 0.3
F[PH](Cl)=CCl,24.2 ± 0.3
FC(P)(Cl)Cl,40.5 ± 0.3

isomer,energy
Nc1ccc(N)s1,0.0
N=C1C=CC(N)S1,3.5 ± 0.5
N=C1CC=C(N)S1,4.6 ± 0.5
NC=C=CC(N)=S,25.7 ± 0.5
NC#CCC(N)=S,29.1 ± 0.5

isomer,energy
C/C(CCl)=C(/Cl)C(=O)C#CO,0.0
C=C(CCl)/C(Cl)=C(\O)C#CO,8.9 ± 0.8
C=C1[C@H](Cl)[C@@]1(Cl)C(O)=C=CO,25.7 ± 0.8

isomer,energy
CSC1=NN=CCN=C1C,0.0
CSC1N=NC=CN=C1C,6.4 ± 0.7
C=C1NCC=NN=C1SC,7.3 ± 0.7
CSC1=C(C)N=CC=NN1,7.5 ± 0.7
CSC1=NN[C]CN=C1C,36.0 ± 0.7
C=[S+]C1=C(C)NCC=N[N-]1,50.4 ± 2.1